Computed reactant, transition state and product (gas phase, no zero-point energy; machine-learned potential, ±0.6 kcal/mol)

CN1CN[C@@H](O)[C@H]1O → CN(CN)C(O)C=O

18
reactant, positions in Å
C -0.1 2.2 0.2
N 0.1 0.8 0.5
C -1.1 0.0 0.6
N -0.6 -1.3 0.8
C 0.6 -1.4 0.0
O 0.5 -2.2 -1.1
C 0.9 0.1 -0.4
O 0.5 0.3 -1.8
H 0.8 2.7 0.1
H -0.7 2.7 1.0
H -0.7 2.3 -0.8
H -1.8 0.1 -0.2
H -1.7 0.3 1.5
H -0.5 -1.5 1.7
H 1.4 -1.7 0.7
H -0.3 -2.7 -1.0
H 1.9 0.4 -0.3
H 0.4 -0.6 -2.1

18
transition state, 34.7 kcal/mol above the reactant
C -0.2 2.2 0.2
N 0.1 0.8 0.5
C -1.1 -0.0 0.5
N -0.6 -1.4 0.6
C 0.8 -1.4 -0.0
O 0.5 -2.2 -1.1
C 1.0 0.1 -0.4
O 0.6 0.3 -1.8
H 0.8 2.7 0.1
H -0.8 2.6 0.9
H -0.7 2.3 -0.8
H -1.7 0.1 -0.4
H -1.7 0.2 1.4
H -0.6 -1.8 1.6
H 1.6 -1.7 0.7
H -0.6 -2.1 -0.3
H 2.0 0.5 -0.3
H 0.5 -0.7 -2.1

18
product, 6.2 kcal/mol relative to the reactant
C -0.0 2.1 0.3
N 0.1 0.6 0.4
C -1.2 -0.0 0.4
N -1.0 -1.4 0.8
C 1.3 -1.4 -0.4
O 1.4 -2.2 -1.3
C 1.0 0.1 -0.6
O 0.4 0.2 -1.9
H 1.0 2.5 0.3
H -0.6 2.4 1.2
H -0.5 2.4 -0.6
H -1.7 0.0 -0.5
H -1.8 0.5 1.2
H -0.9 -1.5 1.8
H 1.7 -1.6 0.6
H -1.8 -2.0 0.5
H 1.9 0.6 -0.5
H 0.5 -0.6 -2.3

Bond lengths, start to saddle to product (Å; atoms in order): N4–C5 1.45, 1.53, 2.62; O6–H16 0.96, 1.37, 3.62; N4–H16 2.24, 1.22, 1.01